Computed reactant, transition state and product (gas phase, electronic energies; machine-learned potential, ±3 kJ/mol)

C=C1OC/C1=C(\Cl)C=O → ClC1=COCC2=C1CO2 (ring closure (ring of 6))

Start (Å)
C -0.647 -1.817 1.049
C 0.287 -1.099 0.428
O 1.623 -1.443 0.229
C 1.874 -0.188 -0.466
C 0.435 0.184 -0.257
C -0.300 1.252 -0.587
Cl 0.445 2.556 -1.447
C -1.731 1.434 -0.275
O -2.384 0.611 0.321
H -0.391 -2.781 1.462
H -1.645 -1.426 1.130
H 2.177 -0.351 -1.499
H 2.599 0.427 0.062
H -2.165 2.382 -0.628

Saddle point (Å), 159 kJ/mol above the start
C -0.982 -1.398 0.756
C 0.177 -1.082 0.045
O 1.515 -1.394 0.284
C 1.878 -0.289 -0.620
C 0.401 -0.001 -0.775
C -0.383 1.158 -0.766
Cl 0.215 2.599 -1.515
C -1.337 1.271 0.246
O -1.864 0.307 0.896
H -0.881 -1.836 1.742
H -1.857 -1.690 0.202
H 2.421 -0.658 -1.484
H 2.434 0.477 -0.085
H -1.561 2.279 0.595

Product (Å), +71 kJ/mol from the start
C -1.056 -1.099 0.817
C 0.269 -0.868 0.199
O 1.459 -1.567 0.168
C 1.991 -0.405 -0.606
C 0.619 0.213 -0.492
C -0.291 1.316 -0.611
Cl -0.001 2.663 -1.643
C -1.404 1.227 0.140
O -1.660 0.196 1.008
H -0.999 -1.553 1.803
H -1.703 -1.710 0.180
H 2.312 -0.736 -1.588
H 2.795 0.064 -0.047
H -2.156 1.998 0.192

Bond lengths, start to saddle to product (Å; atoms in order): C1–O9 3.07, 1.93, 1.44